Calculated reaction energies (electronic energies, gas phase; products apart; from a machine-learned potential, ±0.7 kcal/mol)

reaction, reaction energy (kcal/mol)
C[C@@]1(N)C[C@](N)(O)SN=N1 -> CC(=N)CC(N)(O)S.N#N | -46
C[C@@]1(N)C[C@](N)(O)SN=N1 -> CC1(N)CC(=O)SN=N1.N | 4